Computed activation energies (gas phase, no zero-point energy; relative to separate molecules; machine-learned potential, ±0.5 kcal/mol)

O=[S:1](Cl)(C[SiH3])=[O:2].[OH2:3] → O=[S:1](Cl)(C[SiH3])([OH:2])[OH:3] (addition): broken O3-H4; formed S1-O3, O2-H4; activation energy 43.3 kcal/mol

O=[S:1](=O)(C[SiH3])[Cl:2].[OH2:3] → O=[S:1](=O)(C[SiH3])[OH:3].[ClH:2] (exchange): broken S1-Cl2, O3-H4; formed S1-O3, Cl2-H4; activation energy 44.6 kcal/mol

O=S(Cl)([CH2:1][SiH3:3])=[O:2].[OH2:4] → O=S(Cl)(=[CH:1][SiH2:3][OH:4])[OH:2].[H:5][H:6] (exchange): broken C1-H5, Si3-H6, O4-H7; formed O2-H7, Si3-O4, H5-H6; activation energy 57.2 kcal/mol